Computed barriers for different R in [R]CC(=O)C=C with hydrogen bromide (gas phase, no zero-point energy; reactants and products apart; lowest routes found; machine-learned potential, ±0.7 kcal/mol)

R = 2-hydroxyethyl: Br.C=CC(=O)CCCO → C=C.O=C(Br)CCCO

| R | barrier (kcal/mol) | reaction energy (kcal/mol) |
|---|---|---|
| 2-hydroxyethyl | 44 | 0 |
| tert-butyl | 45 | 0 |
| isopropenyl | 45 | +1 |
| phenyl | 46 | +1 |
| benzyl | 48 | +1 |